Isomers by computed energy, eV (gas phase, electronic energies; best shapes found; ±0.02 eV)

| isomer | energy |
|---|---|
| CC(C)=C(C)C[SiH2]O | 0.00 |
| C=C(C[SiH2]O)C(C)C | 0.04 |
| C=C(C)C(C)(C)[SiH2]O | 0.13 |